Computed barriers and reaction energies (gas phase, electronic energies; reactants and products apart; closed-shell steps only; machine-learned potential)

reactant: C1=NCC([NH2:3])=C1.[O+]#[C:1][B-]1=[CH:2]CC1
product: O=[C:1](B1CC[CH2:2]1)[NH:3]C1=CC=NC1
bonds: broken N3–H4; formed C1–N3, C2–H4
barrier: 92 ± 4 kJ/mol
reaction energy: -155 ± 4 kJ/mol

reactant: C1=NCC([NH2:3])=C1.C1=[B-]([C:2]#[O+:1])CC1
product: C1=NCC(/[NH+:3]=[C:2](\[B-]2=CCC2)[OH:1])=C1
bonds: broken N3–H4; formed O1–H4, C2–N3
barrier: 172 ± 4 kJ/mol
reaction energy: +12 ± 4 kJ/mol

reactant: C1=[B-]([C:2]#[O+:1])CC1.NC1=[CH:3]C=N[CH2:4]1
product: NC1=[CH:4]N=C[CH:3]1/[O+:1]=[CH:2]/[B-]1=CCC1
bonds: broken C4–H5; formed O1–C3, C2–H5
barrier: 249 ± 9 kJ/mol
reaction energy: +109 ± 4 kJ/mol

reactant: C[C@H]1CC=CC[C@:1]1([CH3:2])[F:3]
product: CC1CC=CC[C:1]1=[CH2:2].[FH:3]
bonds: broken C1–F3, C2–H4; formed F3–H4
barrier: 239 ± 3 kJ/mol
reaction energy: +77 ± 3 kJ/mol

reactant: C[C@H:1]1CC=CC[C@:2]1(C)[F:3]
product: C[C:1]1=[C:2](C)CC=CC1.[FH:3]
bonds: broken C1–H4, C2–F3; formed F3–H4
barrier: 250 ± 3 kJ/mol
reaction energy: +62 ± 3 kJ/mol

reactant: C[C@]1(F)C[CH:4]=C[CH2:3][C@@H:2]1[CH3:1]
product: CC(F)(C[CH2:4]C=[CH2:3])[CH:2]=[CH2:1]
bonds: broken C1–H5, C2–C3; formed C4–H5
barrier: 322 ± 3 kJ/mol
reaction energy: +107 ± 3 kJ/mol

reactant: C[C@H]1C[CH:1]=C[CH2:2][C@@:3]1(F)[CH3:4]
product: CC(C[CH2:1]C=[CH2:2])[C:3](F)=[CH2:4]
bonds: broken C2–C3, C4–H5; formed C1–H5
barrier: 359 ± 3 kJ/mol
reaction energy: +112 ± 3 kJ/mol

reactant: C/C(=[N:1]\C)[CH2:2][C@H:3]([C@H](C)N)[CH3:4]
product: CC(N)[CH:3]=[CH2:4].CC([NH:1]C)=[CH2:2]
bonds: broken C2–C3, C4–H5; formed N1–H5
barrier: 240 ± 3 kJ/mol
reaction energy: +109 ± 3 kJ/mol

reactant: C/C(=[N:1]\C)[CH2:2][C@@H:3](C)[C@H:4](C)N
product: C/[CH:3]=[C:4](\C)N.CC([NH:1]C)=[CH2:2]
bonds: broken C2–C3, C4–H5; formed N1–H5
barrier: 240 ± 3 kJ/mol
reaction energy: +84 ± 3 kJ/mol

reactant: C/N=C(\C)C[C@@H:1](C)[C@H:2](C)[NH2:3]
product: C/N=C(\C)C[CH2:1]C.C[CH:2]=[NH:3]
bonds: broken C1–C2, N3–H4; formed C1–H4
barrier: 430 ± 3 kJ/mol
reaction energy: +76 ± 3 kJ/mol

reactant: CO[C@:1]12C[C@@:2]1(C)C=N2
product: CO[C:1]1=NC=[C:2](C)C1
bonds: broken C1–C2
barrier: 59 ± 2 kJ/mol
reaction energy: -239 ± 2 kJ/mol

reactant: CO[C@]12C[C@@:1]1(C)[CH:2]=N2
product: CO[C@]1([N+]#[C-:2])C[C@@H:1]1C
bonds: broken C1–C2, C2–H3; formed C1–H3
barrier: 293 ± 2 kJ/mol
reaction energy: -72 ± 2 kJ/mol

reactant: O=C(F)[C:1]1=N[C:2]1(Cl)CF
product: [O-]C(F)=[C:1]=[N+]=[C:2](Cl)CF
bonds: broken C1–C2
barrier: 182 ± 3 kJ/mol
reaction energy: +37 ± 3 kJ/mol

reactant: O=C(F)[C:1]1=N[C:2]1(CF)[Cl:3]
product: O=C(F)[C:1]1([Cl:3])N=[C:2]1CF
bonds: broken C2–Cl3; formed C1–Cl3
barrier: 189 ± 3 kJ/mol
reaction energy: -14 ± 3 kJ/mol

reactant: O=[C:1]([F:2])[C:3]1=[N:4][C:5]1(Cl)CF
product: FC[C:5](Cl)([F:2])[C:3]#[N:4].[O+]#[C-:1]
bonds: broken C1–F2, C1–C3, N4–C5; formed F2–C5
barrier: 253 ± 3 kJ/mol
reaction energy: -77 ± 3 kJ/mol

reactant: FC(=[O:1])[C:2]1=N[C:3]1(Cl)[CH2:4]F
product: FC([OH:1])=[C:2]=N/[C:3](Cl)=[CH:4]/F
bonds: broken C2–C3, C4–H5; formed O1–H5
barrier: 278 ± 3 kJ/mol
reaction energy: +89 ± 3 kJ/mol

reactant: O=C(F)C1=N[C:1]1([Cl:2])[CH2:3][F:4]
product: O=C(F)C1=N[C:1]1([CH2:3][Cl:2])[F:4]
bonds: broken C1–Cl2, C3–F4; formed C1–F4, Cl2–C3
barrier: 284 ± 3 kJ/mol
reaction energy: -14 ± 3 kJ/mol

reactant: NC1(C[NH2:3])CC1.O=[C:1]1CCS[NH:2]1
product: NC1(C[NH:3][C:1](=O)CCS[NH2:2])CC1
bonds: broken C1–N2, N3–H4; formed C1–N3, N2–H4
barrier: 160 ± 4 kJ/mol
reaction energy: -62 ± 4 kJ/mol

reactant: C1C[C:2](=[O:1])NS1.NCC1(N)C[CH2:3]1
product: NC[C@]1(N)C[C@H:3]1[C@@:2]1([OH:1])CCSN1
bonds: broken C3–H4; formed O1–H4, C2–C3
barrier: 321 ± 4 kJ/mol
reaction energy: -24 ± 4 kJ/mol